Calculated reactions (electronic energies, gas phase; relative to the pair in contact; products in contact; closed-shell steps only; ±0.8 kcal/mol)

COC(=O)/C=[CH:1]/[O:2]C(F)(F)F.[Br-:3] → COC(=O)/C=[CH:1]/[Br:3].FC(F)(F)[O-:2] (substitution at carbon): broken C1–O2; formed C1–Br3; barrier 20.9 kcal/mol; ΔE = +6.4 kcal/mol

O=C(/C=C/OC(F)(F)F)[O:1][CH3:2].[Br-:3] → O=C(/C=C/OC(F)(F)F)[O-:1].[CH3:2][Br:3] (substitution at carbon): broken O1–C2; formed C2–Br3; barrier 60.0 kcal/mol; ΔE = +6.9 kcal/mol

COC(=O)/C=C/[O:1][C:2](F)(F)F.[Br-:3] → COC(=O)/C=C/[O-:1].F[C:2](F)(F)[Br:3] (substitution at carbon): broken O1–C2; formed C2–Br3; barrier 66.7 kcal/mol; ΔE = +27.8 kcal/mol

C=CC(=O)[O:1][CH3:2].[Br-:3] → C=CC(=O)[O-:1].[CH3:2][Br:3] (substitution at carbon): broken O1–C2; formed C2–Br3; barrier 61.0 kcal/mol; ΔE = +11.0 kcal/mol

C=[CH:1][C:2](=O)OC.[Br-:3] → C=[CH:1][Br:3].CO[C-:2]=O (substitution at carbon): broken C1–C2; formed C1–Br3; barrier 86.8 kcal/mol; ΔE = +68.0 kcal/mol

CO[C:1](=O)/C=C/C(F)(F)F.[F-:2] → CO[C:1]([O-])(/C=C/C(F)(F)F)[F:2] (addition): formed C1–F2; barrier 3.0 kcal/mol; ΔE = -6.5 kcal/mol